Loss of acetaldehyde, calculated reaction energy (gas phase, electronic energies; products apart; closed-shell steps only)

(reaction energy; kcal/mol)
C=COC(=O)C(Cl)/C=C\C | C/C=C\C(Cl)=C=O.CC=O | 28.4 ± 0.7
[BH3-]/[NH+]=C/OC(C)=O | BNC=O.CC=O | -9.4 ± 0.5
CN[C@@H](CN)[C@@H](C)O | CC=O.CNCCN | 18.2 ± 0.6
CC(O)N(N)/C(F)=C\O | CC=O.N/N=C(/F)CO | 4.8 ± 0.7
C=C(C)/C(=C/O)C(C)O | C=C(C)/C=C/O.CC=O | 17.0 ± 0.4
CC(=O)C(C)(N)CF | C=C(N)CF.CC=O | 26.3 ± 0.6
C[C@@H](O)O[C@@H]1CCN1C | CC=O.CN1CCC1O | 12.2 ± 0.6
C[C@@H](O)[C@H](F)C(=O)O | CC=O.OC(O)=CF | 43.7 ± 0.6
CCCC(C)C(C)=O | C=CCCC.CC=O | 30.9 ± 0.3
CNNC(C)O | CC=O.CNN | 16.2 ± 0.4